Calculated relative energies of isomers, eV (electronic energies, gas phase; best shapes found; ±0.03 eV)

| isomer | energy |
|---|---|
| O=Cc1ccc(OS(=O)(=O)O)o1 | 0.00 |
| O=CC=C=CC(=O)OS(=O)(=O)O | 0.47 |
| O=CC(=O)C=C=COS(=O)(=O)O | 1.47 |

---

| isomer | energy |
|---|---|
| C/C(N)=C/[SiH](C)Cl | 0.00 |
| C/C=C(/C)[NH2+][SiH-]Cl | 1.58 |
| CC(=[NH2+])C(C)[SiH-]Cl | 1.59 |
| CC(=[NH2+])CC[SiH-]Cl | 2.55 |

---

| isomer | energy |
|---|---|
| COC(=O)COC(=O)COP(=O)(O)O | 0.00 |
| COC(=O)COC1(O)COP(=O)(O)O1 | 0.51 |
| COC(=O)CO/C(O)=C/OP(=O)(O)O | 0.96 |
| COC(=O)CO/C(O)=C\OP(=O)(O)O | 1.29 |
| CO/C(O)=C/OC(=O)COP(=O)(O)O | 1.33 |
| COC1(O)CO/C(=C/OP(=O)(O)O)O1 | 1.46 |

---

| isomer | energy |
|---|---|
| CC(S)C(=O)CO | 0.00 |
| C/C(S)=C(/O)CO | 0.39 |
| C[C@H](S)[C@]1(O)CO1 | 0.78 |

---

| isomer | energy |
|---|---|
| CC[C@H]1S[C@@H]2C[C@H](S)C[C@]12C | 0.00 |
| CCC(=S)[C@]1(C)CC[C@H](S)C1 | 0.07 |
| C/C=C(\S)[C@]1(C)CC[C@H](S)C1 | 0.18 |
| CC[C@@]1(S)C[C@]12CC[C@H](S)C2 | 0.48 |
| CCC(=S)C(C)(C)CCC=S | 0.73 |
| CCC(=S)C(C)(CC)CC=S | 0.77 |

---

| isomer | energy |
|---|---|
| C#C[C@H]1COC(=N)[C@]1(C)CF | 0.00 |
| C#C[C@@H](CO)[C@](C)(C#N)CF | 0.33 |
| C=C=CCOC(=N)C(=C)CF | 0.86 |
| C/C(CF)=C1\NC=C=CCO1 | 1.37 |

---

| isomer | energy |
|---|---|
| C=Cc1ccc(S(C)(=O)=O)o1 | 0.00 |
| C=CC(=O)C1C=C=S(C)(=O)O1 | 2.62 |
| CS(=O)(=O)C12C=CC(=CC1)O2 | 3.06 |

---

| isomer | energy |
|---|---|
| N=C1OC([N+](=O)[O-])=CC1ON=O | 0.00 |
| O=[N+]([O-])Nc1ccc([N+](=O)[O-])o1 | 0.29 |
| O=[N+]([O-])c1ccc(/N=[N+](\[O-])O)o1 | 0.41 |

---

| isomer | energy |
|---|---|
| CP1COC(O)(CF)C1 | 0.00 |
| CP(C)COC(=O)CF | 0.00 |
| CP(C)COCC(=O)F | 0.21 |
| CP(CO)CC(=O)CF | 0.33 |
| CP(C)CO/C(O)=C\F | 1.27 |

---

| isomer | energy |
|---|---|
| COc1ccc(OC(F)(F)F)o1 | 0.00 |
| CO/C(=C\C=C=O)OC(F)(F)F | 0.53 |
| COC=C=CC(=O)OC(F)(F)F | 0.56 |